Loss of hydrogen cyanide, calculated reaction energy and barrier (gas phase, no zero-point energy; products apart; closed-shell steps only; ±0.6 kcal/mol)

reaction energy, barrier in kcal/mol
C=C1C(F)=NSC1C=N → C#N.Cc1csnc1F: -11.2, 34.2
C=NN(C)C(=C=O)C(C)=O → C#N.C/N=C(\C=O)C(C)=O: -11.3, 45.8
C=NC(C)(O)C(C)=N → C#N.C/C(N)=C(\C)O: 10.6, 47.5
C=NC(C)=C=N → C#N.CC#CN: 11.5, 48.1
C=NC(C)(O)C(C)=N → C#N.C/C(N)=C(/C)O: 15.4, 49.6
C=NN(CC)/C(=C\N)CC → C#N.CCN/C(=C\N)CC: -9.8, 59.1
N#CC1CCC=C1Br → BrC1=CCC=C1.C#N: 24.4, 59.3
CCOC(OC)OC=N → C#N.CCOC(O)OC: 8.0, 64.3
C[Si@@H]1C=N[C@H](C=N)C1 → C#N.C[SiH]1C=NCC1: 10.7, 99.3